Computed reactions, easiest found (gas phase, electronic energies; products apart, ions in contact; closed-shell steps only; machine-learned potential)

**CNC(O)C(C)C**
  CC(C)C=O.CN   Ea = 39 ± 1 kcal/mol   reaction energy 13 ± 1 kcal/mol  (loss of methylamine)
  C/N=C\C(C)C.O   Ea = 51 ± 1 kcal/mol   reaction energy 13 ± 1 kcal/mol  (loss of water)
  CNC=C(C)C.O   Ea = 54 ± 1 kcal/mol   reaction energy 14 ± 1 kcal/mol  (loss of water)
  CC(C)=CO.CN   Ea = 74 ± 1 kcal/mol   reaction energy 20 ± 1 kcal/mol  (loss of methylamine)
  CCC.CNC=O   Ea = 79 ± 1 kcal/mol   reaction energy -1 ± 1 kcal/mol
  C/N=C/O.CCC   Ea = 98 ± 1 kcal/mol   reaction energy 10 ± 1 kcal/mol

**CNOCCl**
  CNCOCl   Ea = 55 ± 1 kcal/mol   reaction energy 5 ± 1 kcal/mol
  C=N.OCCl   Ea = 58 ± 1 kcal/mol   reaction energy -16 ± 1 kcal/mol

**C=C=C1C=NOC(=O)C1=O**
  O=c1oncc2ccoc12   Ea = 59 ± 1 kcal/mol   reaction energy -38 ± 1 kcal/mol
  C=C=C1C(=N)OC(=O)C1=O   Ea = 65 ± 1 kcal/mol   reaction energy -39 ± 1 kcal/mol

**C=C(CO)SN(C)CO**
  C=NCO.CC(=S)CO   Ea = 40 ± 1 kcal/mol   reaction energy 6 ± 1 kcal/mol
  C=C(CO)SNC.C=O   Ea = 47 ± 1 kcal/mol   reaction energy 20 ± 1 kcal/mol  (loss of formaldehyde)
  CN1COC(C)(CO)S1   Ea = 57 ± 1 kcal/mol   reaction energy -14 ± 1 kcal/mol
  CN(CO)SC1(C)CO1   Ea = 60 ± 1 kcal/mol   reaction energy 7 ± 1 kcal/mol
  CN1COCC(CO)S1   Ea = 77 ± 1 kcal/mol   reaction energy -10 ± 1 kcal/mol

**CC(C)(N)/C(=C/F)CCl**
  C=C(C(F)Cl)C(C)(C)N   Ea = 52 ± 1 kcal/mol   reaction energy 0 ± 1 kcal/mol  ([1,3] shift of a group)
  CC1(C)NC1(CF)CCl   Ea = 79 ± 1 kcal/mol   reaction energy 8 ± 1 kcal/mol

**CC[C@@H]1C(=S)[C@]1(C)F**
  C/C=C\C(C)(F)C=S   Ea = 46 ± 1 kcal/mol   reaction energy -15 ± 1 kcal/mol
  C=C.CC1(F)C=C1S   Ea = 57 ± 1 kcal/mol   reaction energy 33 ± 1 kcal/mol  (loss of ethylene)
  CCC1=C(S)C1(C)F   Ea = 57 ± 1 kcal/mol   reaction energy 2 ± 1 kcal/mol
  C=C1C(=S)C1CC.F   Ea = 67 ± 1 kcal/mol   reaction energy 19 ± 1 kcal/mol  (loss of hydrogen fluoride)

**C=C=NN1PCC=C1N**
  CC#N.NC1=CCP=N1   Ea = 20 ± 1 kcal/mol   reaction energy -38 ± 1 kcal/mol
  C=C[N-][N+]1=PCC=C1N   Ea = 24 ± 1 kcal/mol   reaction energy -10 ± 1 kcal/mol  ([1,4] hydrogen shift)

**CC/C(C)=N\[SiH3]**
  C=C(CC)N[SiH3]   Ea = 64 ± 1 kcal/mol   reaction energy -1 ± 1 kcal/mol  ([1,3] hydrogen shift)

**O=C=C(O)/N=C1\CCC[SiH2]1**
  O=C/C(O)=N\C1=CCC[SiH2]1   Ea = 19 ± 1 kcal/mol   reaction energy -21 ± 1 kcal/mol  ([1,5] hydrogen shift)
  O=C1C(O)=NC12CCC[SiH2]2   Ea = 22 ± 1 kcal/mol   reaction energy -20 ± 1 kcal/mol  (ring closure (ring of 4))
  O=C=C([O-])/[NH+]=C1\CCC[SiH2]1   Ea = 41 ± 1 kcal/mol   reaction energy 15 ± 2 kcal/mol  ([1,3] hydrogen shift)
  O=C/C(O)=N\[C@@]12C[C@@H]1C[SiH2]2   Ea = 52 ± 1 kcal/mol   reaction energy 5 ± 1 kcal/mol
  O/C=N/C1=CCC[SiH2]1.[C-]#[O+]   Ea = 54 ± 1 kcal/mol   reaction energy -24 ± 1 kcal/mol  (loss of carbon monoxide)

**C/[O+]=C/c1ccc(F)cc1**
  C=[O+]Cc1ccc(F)cc1   Ea = 65 ± 1 kcal/mol   reaction energy 21 ± 1 kcal/mol  ([1,3] hydrogen shift)
  C.[O+]#Cc1ccc(F)cc1   Ea = 77 ± 1 kcal/mol   reaction energy 7 ± 1 kcal/mol  (loss of methane)

**OC1CNCC1=C=S**
  O=CCNCC#CS   Ea = 42 ± 1 kcal/mol   reaction energy 23 ± 1 kcal/mol
  O=CCNCC=C=S   Ea = 59 ± 1 kcal/mol   reaction energy 9 ± 1 kcal/mol
  SC1=C2CNCC2O1   Ea = 73 ± 1 kcal/mol   reaction energy 27 ± 1 kcal/mol
  OC1=C([C-]=S)C[NH2+]C1   Ea = 76 ± 1 kcal/mol   reaction energy 59 ± 2 kcal/mol  (hydrogen shift)
  CNCC(=C=S)C=O   Ea = 89 ± 1 kcal/mol   reaction energy 4 ± 1 kcal/mol

**C=C=C1C(=O)[C@@H](C)[C@H](O)[C@@H]1C**
  C#CC1=C(O)[C@@H](C)[C@H](O)[C@@H]1C   Ea = 42 ± 1 kcal/mol   reaction energy 7 ± 1 kcal/mol  ([1,5] hydrogen shift)
  C=C=C(/C(O)=C\C)C(C)C=O   Ea = 52 ± 1 kcal/mol   reaction energy 20 ± 1 kcal/mol
  C=CC(=C=O)[C@@H](C)[C@@H](O)C=C   Ea = 72 ± 1 kcal/mol   reaction energy 13 ± 1 kcal/mol
  C=C=C1C(O)=C(C)[C@H](O)[C@@H]1C   Ea = 76 ± 1 kcal/mol   reaction energy 5 ± 1 kcal/mol  ([1,3] hydrogen shift)
  C=C=C(C(=O)CC)C(C)C=O   Ea = 86 ± 1 kcal/mol   reaction energy 6 ± 1 kcal/mol
  C=C=C(CC)C(=O)C(C)C=O   Ea = 87 ± 1 kcal/mol   reaction energy 7 ± 1 kcal/mol